Computed reactions, easiest found (gas phase, electronic energies; relative to the pair in contact; products in contact; machine-learned potential)

**C=C(C)SC.[Br-]**

| product | barrier (kcal/mol) | reaction energy (kcal/mol) |
|---|---|---|
| C=C(C)[S-].CBr | 33.0 ± 0.4 | 26.3 ± 0.5 |
| C=C(C)Br.C[S-] | 68.8 ± 0.4 | 38.3 ± 0.6 |


**C=C(C)c1ccncc1.C=[NH2+]**

| product | barrier (kcal/mol) | reaction energy (kcal/mol) |
|---|---|---|
| CC1=C2C=CN=CC2C[NH2+]C1 | 16.8 ± 0.9 | -6.2 ± 0.8 |


**C=C/C=C/c1ccncc1.C[O-]**

| product | barrier (kcal/mol) | reaction energy (kcal/mol) |
|---|---|---|
| C=C/C=C/C1=C=C[N-]C=C1.CO | 8.9 ± 0.8 | 8.5 ± 0.8 |
| CO.[CH-]=C/C=C/c1ccncc1 | 14.2 ± 0.8 | 13.4 ± 0.8 |
| C=COC.[CH-]=Cc1ccncc1 | 52.9 ± 0.8 | 34.8 ± 0.9 |


**C=C/C=C/[Si](C)(C)C.[BH4-]**

| product | barrier (kcal/mol) | reaction energy (kcal/mol) |
|---|---|---|
| B.C/C=C\[CH-][Si](C)(C)C | 20.4 ± 0.6 | 18.7 ± 0.6 |
| [BH3-]C(C)/C=C/[Si](C)(C)C | 30.6 ± 0.6 | -24.8 ± 0.7 |
| C=C[C@@H]1[BH2-][C@H]1[Si](C)(C)C.[H][H] | 58.7 ± 0.6 | -0.8 ± 0.6 |
| C=CC=C.[BH3-][Si](C)(C)C | 59.0 ± 0.6 | -1.2 ± 0.6 |
| C[Si](C)(C)/C=C/C1[BH2-]C1.[H][H] | 71.4 ± 0.7 | 1.6 ± 0.6 |
| C=C.[BH3-]/C=C/[Si](C)(C)C | 71.5 ± 0.6 | -2.1 ± 0.6 |